Easiest reactions found, calculated (gas phase, no zero-point energy; reactants and products apart; closed-shell steps only; machine-learned potential)

Reactions of BC1CC(=N)C1.CC1=C(F)CN1
  B[C@H]1C[C@@](N)([C@@]2(F)CN=C2C)C1   barrier 18.0 ± 0.9 kcal/mol, energy change -34.8 ± 0.8 kcal/mol
  B[C@H]1C[C@](N)([C@@]2(F)CNC2=C)C1   barrier 35.1 ± 0.9 kcal/mol, energy change -29.8 ± 0.8 kcal/mol

---

Reactions of B/C=N/C1=NN(CC)O1
  B/C=N/C(=O)/N=N/CC   barrier 14.7 ± 0.7 kcal/mol, energy change -37.8 ± 0.6 kcal/mol
  BC=NC#[N+]N([O-])CC   barrier 23.5 ± 0.6 kcal/mol, energy change 7.4 ± 0.7 kcal/mol

---

Reactions of C/C(S)=C(/N)Cl.C=C(Cl)C(C)Br
  CC(=S)[C@@](N)(Cl)[C@@](C)(Cl)[C@H](C)Br   barrier 20.2 ± 0.8 kcal/mol, energy change -15.9 ± 0.8 kcal/mol
  CC(=S)[C@@](N)(Cl)[C@](C)(Cl)[C@@H](C)Br   barrier 20.5 ± 0.8 kcal/mol, energy change -16.9 ± 0.8 kcal/mol
  CC(=S)[C@@](N)(Cl)C[C@@H](Cl)[C@@H](C)Br   barrier 23.3 ± 0.8 kcal/mol, energy change -26.4 ± 0.8 kcal/mol
  CC(=S)[C@@](N)(Cl)C[C@H](Cl)[C@@H](C)Br   barrier 24.1 ± 0.8 kcal/mol, energy change -25.8 ± 0.8 kcal/mol
  C[C@@H](Br)[C@H](Cl)C[C@](C)(S)C(=N)Cl   barrier 35.5 ± 0.9 kcal/mol, energy change -24.5 ± 0.9 kcal/mol

---

Reactions of CNOC(OC)B(C)O
  C=N.COC(O)B(C)O   barrier 58.2 ± 0.6 kcal/mol, energy change -16.4 ± 0.6 kcal/mol
  CNOC(O)B(C)OC   barrier 82.0 ± 0.6 kcal/mol, energy change 5.6 ± 0.6 kcal/mol

---

Reactions of CC[O-]
  [CH2-]CO   barrier 37.0 ± 0.2 kcal/mol, energy change 21.0 ± 0.2 kcal/mol
  C[CH-]O   barrier 58.4 ± 0.2 kcal/mol, energy change 34.9 ± 2.0 kcal/mol
  [CH2-]OC   barrier 64.0 ± 2.0 kcal/mol, energy change 45.9 ± 0.2 kcal/mol

---

Reactions of CCC(=COC)CC
  CCC(C)(C=O)CC   barrier 78.9 ± 2.0 kcal/mol, energy change -19.8 ± 0.3 kcal/mol
  CC/C=C(\CC)OC   barrier 128.7 ± 0.3 kcal/mol, energy change -2.9 ± 0.3 kcal/mol

---

Reactions of CP(C)C1(C)OCCO1
  C=C(OCCO)P(C)C   barrier 63.5 ± 0.6 kcal/mol, energy change 10.8 ± 0.6 kcal/mol
  C=C1OCCO1.CPC   barrier 66.3 ± 0.6 kcal/mol, energy change 24.4 ± 0.6 kcal/mol
  CC(=O)P(C)C.CC=O   barrier 80.1 ± 0.7 kcal/mol, energy change 3.9 ± 0.6 kcal/mol

---

Reactions of C1=C2OCSC(O2)S1
  [O-]C1=CSC=[S+]CO1   barrier 35.5 ± 0.6 kcal/mol, energy change -16.7 ± 0.6 kcal/mol
  S=C[C@@]12OCS[C@@H]1O2   barrier 37.8 ± 2.1 kcal/mol, energy change -10.0 ± 0.6 kcal/mol

---

Reactions of C=C1ONCOC1(P)Br
  Br.C=C1ONCOC1=P   barrier 21.6 ± 0.6 kcal/mol, energy change 16.1 ± 0.7 kcal/mol
  CC(=O)C(P)(Br)OC=N   barrier 36.5 ± 2.1 kcal/mol, energy change -46.1 ± 0.6 kcal/mol
  O=C1CNCOC1(P)Br   barrier 38.4 ± 2.1 kcal/mol, energy change -45.8 ± 0.6 kcal/mol
  C=NOC(=C)C(O)(P)Br   barrier 49.2 ± 0.6 kcal/mol, energy change 1.9 ± 0.6 kcal/mol
  CC1(Br)ONCOC1=P   barrier 52.6 ± 0.7 kcal/mol, energy change -9.6 ± 0.6 kcal/mol
  C=C(ONCO)C(=P)Br   barrier 60.8 ± 0.6 kcal/mol, energy change 6.8 ± 0.6 kcal/mol

---

Reactions of C=NC(C)CC(C)=C=CS
  C=NC(C)C/C(C)=C\C=S   barrier 45.4 ± 0.7 kcal/mol, energy change -18.7 ± 0.7 kcal/mol
  C=N[C@@H](C)C[C@H](C)C1=CS1   barrier 53.5 ± 0.7 kcal/mol, energy change 13.4 ± 0.7 kcal/mol
  C.C=NC(C)CC#CC=S   barrier 80.2 ± 0.7 kcal/mol, energy change 18.0 ± 0.7 kcal/mol
  C=NC(C)C.CC#CC=S   barrier 82.2 ± 0.7 kcal/mol, energy change 20.8 ± 0.7 kcal/mol

---

Reactions of C/C=C/N=O.C=NC#CPC
  CPC1=C=NC[C@@H](C)[C@@H]1N=O   barrier 18.4 ± 2.1 kcal/mol, energy change -20.9 ± 0.8 kcal/mol

---

Reactions of Cn1[c-][n+](C)cc1C(N)=O
  Cn1[c-][n+](C)cc1C(=N)O   barrier 45.4 ± 0.7 kcal/mol, energy change 12.2 ± 0.7 kcal/mol
  CN1[C][N+](C)=C(C(=N)[O-])C1   barrier 63.5 ± 0.7 kcal/mol, energy change 46.6 ± 0.7 kcal/mol
  [CH2-][n+]1cc(C(N)=O)n(C)c1   barrier 64.6 ± 0.7 kcal/mol, energy change 29.3 ± 0.8 kcal/mol
  Cn1[c-][n+](C)cc1.N=C=O   barrier 69.8 ± 0.7 kcal/mol, energy change 18.4 ± 0.7 kcal/mol
  C/N=C(/C(N)=O)C1[C]N1C   barrier 101.1 ± 2.1 kcal/mol, energy change 55.5 ± 0.7 kcal/mol
  CN1[C]N2CC2/C1=C(/N)O   barrier 106.0 ± 0.7 kcal/mol, energy change 63.6 ± 0.7 kcal/mol
  Cn1[c-][n+](C)cc1N.[C-]#[O+]   barrier 108.4 ± 2.1 kcal/mol, energy change 23.6 ± 0.7 kcal/mol